Calculated relative energies of isomers, kJ/mol (gas phase, no zero-point energy; best shapes found)

O=C1C=CCC=C1 < C#C/C(O)=C\C=C < OC1=C=CCC=C1 < OC1=CCCC#C1 < OC1=CC2CC=C12
0, 205 ± 1, 234 ± 1, 302 ± 1, 356 ± 1

---

CC/C(N)=C(/C)C(C)O < C/C=C(/C)C(N)(O)CC < CC[C@H](N)[C@@]1(C)O[C@@H]1C
0, 9 ± 3, 49 ± 3